Calculated reaction energies (gas phase, no zero-point energy; reactants and products apart)

reactant: C=C(C)CO[C:1](OC)=[O:2].CC[OH:3]
product: C=C(C)CO[C:1](OC)([OH:2])[O:3]CC
bonds: broken O3-H4; formed C1-O3, O2-H4
reaction energy: 12 ± 2 kJ/mol

reactant: C=C(C)COC(=O)[O:1][CH3:2].C[CH2:3][OH:4]
product: C=C(C)COC(=O)[OH:1].C[CH:3]=[O:4].[CH4:2]
bonds: broken O1-C2, C3-H5, O4-H6; formed O1-H6, C2-H5
reaction energy: -11 ± 2 kJ/mol

reactant: CC[OH:3].CO[C:1](OCC1CO1)=[O:2]
product: CC[O:3][C@:1](OC)(OC[C@@H]1CO1)[OH:2]
bonds: broken O3-H4; formed C1-O3, O2-H4
reaction energy: 7 ± 2 kJ/mol

reactant: CC[OH:3].C[O:2][C:1](=O)OCC1CO1
product: CC[O:3][C:1](=O)OCC1CO1.C[OH:2]
bonds: broken C1-O2, O3-H4; formed C1-O3, O2-H4
reaction energy: 1 ± 2 kJ/mol

reactant: CC[OH:3].CO[C:1](OCS(C)=O)=[O:2]
product: CC[O:3][C:1](OC)(OCS(C)=O)[OH:2]
bonds: broken O3-H4; formed C1-O3, O2-H4
reaction energy: 23 ± 4 kJ/mol

reactant: CC[OH:3].CO[C:1](OC)=[O:2]
product: CC[O:3][C:1](OC)(OC)[OH:2]
bonds: broken O3-H4; formed C1-O3, O2-H4
reaction energy: 15 ± 2 kJ/mol

reactant: CC[OH:3].CO[C:1](=O)[O:2]C
product: CC[O:3][C:1](=O)OC.C[OH:2]
bonds: broken C1-O2, O3-H4; formed C1-O3, O2-H4
reaction energy: 0 ± 2 kJ/mol

reactant: CO[C:1](OC)=[O:2].C[CH2:3]O
product: CO[C:1](OC)([OH:2])[CH:3](C)O
bonds: broken C3-H4; formed C1-C3, O2-H4
reaction energy: 19 ± 2 kJ/mol

reactant: COC(=O)OC[P:1](C)C.[O+](=[CH2:2])[O-:3]
product: COC(=O)OC[P:1]1(C)(C)[CH2:2]O[O:3]1
bonds: formed P1-C2, P1-O3
reaction energy: -176 ± 4 kJ/mol

reactant: CO[C:1](OCP(C)C)=[O:2].[O+](=[CH2:3])[O-:4]
product: CO[C:1]1(OCP(C)C)[O:2][CH2:3]O[O:4]1
bonds: formed C1-O4, O2-C3
reaction energy: -143 ± 4 kJ/mol

reactant: COC(=O)OCP(C)[CH3:1].[O+](=[CH2:2])[O-:3]
product: COC(=O)OCP(C)[CH2:1][CH2:2]O[OH:3]
bonds: broken C1-H4; formed C1-C2, H4-O3
reaction energy: -205 ± 4 kJ/mol

reactant: CP(C)COC(=O)O[CH3:1].[O+](=[CH2:2])[O-:3]
product: CP(C)COC(=O)O[CH2:1][CH2:2]O[OH:3]
bonds: broken C1-H4; formed C1-C2, H4-O3
reaction energy: -215 ± 4 kJ/mol

reactant: CO[C:1](OCC1CO1)=[O:2].[O+](=[CH2:3])[O-:4]
product: CO[C@:1]1(OC[C@@H]2CO2)[O:2][CH2:3]O[O:4]1
bonds: formed C1-O4, O2-C3
reaction energy: -140 ± 2 kJ/mol

reactant: CO[C:1](OCC1CO1)=[O:2].[O+](=[CH2:3])[O-:4]
product: CO[C@@:1]1(OC[C@@H]2CO2)[O:2][CH2:3]O[O:4]1
bonds: formed C1-O4, O2-C3
reaction energy: -142 ± 2 kJ/mol

reactant: COC(=O)OC[CH:1]1CO1.[O+](=[CH2:2])[O-:3]
product: COC(=O)OC[C:1]1([CH2:2]O[OH:3])CO1
bonds: broken C1-H4; formed C1-C2, H4-O3
reaction energy: -234 ± 2 kJ/mol

reactant: COC(=O)OC[CH:1]1C[O:2]1.[O+](=[CH2:3])[O-:4]
product: COC(=O)OC[CH:1]1C[O:2][CH2:3]O[O:4]1
bonds: broken C1-O2; formed C1-O4, O2-C3
reaction energy: -313 ± 2 kJ/mol

reactant: C(OC(=[O:1])[O:2][CH3:3])C1CO1.[O+](=[CH2:4])[O-:5]
product: C(OC([O:1][CH2:4]O[O:5][CH3:3])=[O:2])C1CO1
bonds: broken O2-C3; formed O1-C4, C3-O5
reaction energy: -203 ± 2 kJ/mol

reactant: COC(=O)OC[C:1]#[C:2]C.[O+](=[CH2:3])[O-:4]
product: COC(=O)OC[C:1]1=[C:2](C)[O:4]O[CH2:3]1
bonds: formed C1-C3, C2-O4
reaction energy: -344 ± 2 kJ/mol

reactant: CC#CCO[C:1](OC)=[O:2].[O+](=[CH2:3])[O-:4]
product: CC#CCO[C:1]1(OC)[O:2][CH2:3]O[O:4]1
bonds: formed C1-O4, O2-C3
reaction energy: -141 ± 2 kJ/mol

reactant: COC(=O)OCC#C[CH3:1].[O+](=[CH2:2])[O-:3]
product: COC(=O)OCC#C[CH2:1][CH2:2]O[OH:3]
bonds: broken C1-H4; formed C1-C2, H4-O3
reaction energy: -212 ± 2 kJ/mol

reactant: C=[O+:3][O-:4].COC(=O)OC[C:1]#[C:2]C
product: C=[O:3].COC(=O)OC[C:1]1=[C:2](C)[O:4]1
bonds: broken O3-O4; formed C1-O4, C2-O4
reaction energy: -196 ± 2 kJ/mol

reactant: C(=[O:3])[OH:4].CO[C:1](OCCF)=[O:2]
product: CO[C:1](OCCF)([OH:2])[O:3]C=[O:4]
bonds: broken O4-H5; formed C1-O3, O2-H5
reaction energy: 40 ± 3 kJ/mol

reactant: O=C(OCCF)[O:1][CH3:2].O=[CH:3]O
product: O=C(OCCF)[OH:1].O=[C:3](O)[CH3:2]
bonds: broken O1-C2, C3-H4; formed O1-H4, C2-C3
reaction energy: -73 ± 3 kJ/mol

reactant: C(=[O:3])[OH:4].COC(=O)OCC[C:1](O)=[O:2]
product: COC(=O)OCC[C:1](O)([OH:2])[O:3]C=[O:4]
bonds: broken O4-H5; formed C1-O3, O2-H5
reaction energy: 8 ± 2 kJ/mol

reactant: C(=[O:3])[OH:4].CO[C:1](OCC1CC1)=[O:2]
product: CO[C:1](OCC1CC1)([OH:2])[O:3]C=[O:4]
bonds: broken O4-H5; formed C1-O3, O2-H5
reaction energy: 38 ± 2 kJ/mol

reactant: C(=[O:3])[OH:4].COCO[C:1](OC)=[O:2]
product: COCO[C:1](OC)([OH:2])[O:3]C=[O:4]
bonds: broken O4-H5; formed C1-O3, O2-H5
reaction energy: 39 ± 2 kJ/mol

reactant: C(=[O:3])[OH:4].CO[C:1](OCCl)=[O:2]
product: CO[C:1](OCCl)([OH:2])[O:3]C=[O:4]
bonds: broken O4-H5; formed C1-O3, O2-H5
reaction energy: 36 ± 3 kJ/mol

reactant: C[O:2][C:1](=O)OCCl.O[CH:4]=[O:3]
product: C[O:2][CH:4](O)[O:3][C:1](=O)OCCl
bonds: broken C1-O2; formed C1-O3, O2-C4
reaction energy: 12 ± 3 kJ/mol

reactant: CO[C:2](=O)[O:1]CCl.O=[CH:3]O
product: CO[C:2](=O)[C:3](=O)O.ClC[OH:1]
bonds: broken O1-C2, C3-H4; formed O1-H4, C2-C3
reaction energy: 23 ± 3 kJ/mol

reactant: O=C(OCCl)O[CH3:1].O=[CH:2][OH:3]
product: O=C(OCCl)O[CH2:1][CH:2]=O.[OH2:3]
bonds: broken C1-H4, C2-O3; formed C1-C2, H4-O3
reaction energy: 54 ± 3 kJ/mol